Lowest calculated barriers found (electronic energies, gas phase; reactants and products apart)

Reactions of C=CC(CO)C(=C)C(=C)C
* C=C/C=C(/C)C(=C)C.C=O, barrier 45.1 ± 0.4 kcal/mol; reaction energy +15.2 ± 0.4 kcal/mol  (loss of formaldehyde)
* C=C1CCCC(CO)C1=C, barrier 50.4 ± 0.4 kcal/mol; reaction energy -19.5 ± 0.4 kcal/mol
* C=C[C@@H]1COC[C@H](C)C1=C, barrier 69.5 ± 0.4 kcal/mol; reaction energy -10.2 ± 0.4 kcal/mol

Reactions of N=NC1=NS1
* N#CS.N#N, barrier 6.4 ± 0.4 kcal/mol; reaction energy -92.4 ± 0.4 kcal/mol  (loss of nitrogen)
* N#CSN=N, barrier 28.0 ± 2.0 kcal/mol; reaction energy -32.8 ± 0.4 kcal/mol
* N#N.[C]1NS1, barrier 33.0 ± 0.7 kcal/mol; reaction energy -26.4 ± 0.4 kcal/mol  (loss of nitrogen)

Reactions of C=C/C=C\C#N.O
* N#CC/C=C\CO, barrier 45.9 ± 0.5 kcal/mol; reaction energy -3.8 ± 0.5 kcal/mol  (addition)
* C=CC(O)CC#N, barrier 56.5 ± 0.5 kcal/mol; reaction energy -7.8 ± 0.5 kcal/mol  (addition)
* C=C/C=C\C(=N)O, barrier 57.1 ± 0.5 kcal/mol; reaction energy -7.4 ± 0.5 kcal/mol  (addition)
* C/C=C\C(O)C#N, barrier 64.3 ± 0.6 kcal/mol; reaction energy -2.7 ± 0.5 kcal/mol  (addition)

Reactions of C=CO.CC(=O)C/C=C\C#N
* CC(=O)C/C=C\C(=N)CC=O, barrier 26.4 ± 0.8 kcal/mol; reaction energy -11.7 ± 0.8 kcal/mol  (addition)
* CC(=O)CCC(C#N)CC=O, barrier 31.4 ± 0.8 kcal/mol; reaction energy -31.2 ± 0.8 kcal/mol  (addition)
* CC(=O)C[C@@H]1C=C=NC[C@H]1O, barrier 43.9 ± 0.8 kcal/mol; reaction energy +17.6 ± 0.8 kcal/mol  ([4+2] cycloaddition)
* C=COC(=N)/C=C\CC(C)=O, barrier 53.6 ± 0.8 kcal/mol; reaction energy -5.8 ± 0.8 kcal/mol  (addition)